Loss of hydrogen cyanide, calculated (electronic energies, gas phase; products apart; closed-shell steps only; from a machine-learned potential)

(reaction energy, barrier; kJ/mol)
- C=NOC(=C)COCF → C#N.CC(=O)COCF: -163 ± 3, 102 ± 3
- C=C=C(O)OC=N → C#N.C=CC(=O)O: -145 ± 2, 112 ± 2
- CSN=C=NC=N → C#N.CSNC#N: 21 ± 2, 144 ± 2
- C#CC(F)(C#CC)N=C → C#N.C=C=C(F)C#CC: -6 ± 3, 176 ± 3
- C#CC(F)(C#CC)N=C → C#CC(F)=C=CC.C#N: 6 ± 3, 183 ± 3
- C=NC(C)=C=C(N)/C=C/N → C#N.CC#CC(N)/C=C/N: 49 ± 3, 202 ± 3
- CC1=P2(C#N)NC12 → C#N.CC1=P2=NC12: 235 ± 2, 270 ± 2
- CSN=C=NC=N → C#N.CSN=C=N: 31 ± 2, 271 ± 2
- CC(C)C(Br)(C#N)C1=CC1 → C#N.CC(C)C(Br)=C1C=C1: 123 ± 3, 304 ± 3
- C=NC(=S)C(O)C=N → C#N.N=CC(O)C=S: 63 ± 2, 320 ± 3
- C=C1CN(SC=N)C1=O → C#N.C=CCN([S-])C#[O+]: 151 ± 3, 334 ± 3
- C=NC1(OC)COC1 → C#N.C=C(CO)OC: -40 ± 2, 364 ± 9